Computed reactions, easiest found (electronic energies, gas phase; products apart; closed-shell steps only; machine-learned potential)

reaction, barrier, reaction energy (kcal/mol)
CC[C@]1(C)N[C@H]1N>>CCC(C)(N)C=N  48.8 ± 0.5  -13.3 ± 0.5
CC[C@]1(C)N[C@H]1N>>CCC1(C)C=N1.N  60.9 ± 0.5  25.2 ± 0.5
CC[C@]1(C)N[C@H]1N>>CCC(N)C(C)=N  61.6 ± 0.5  -15.0 ± 0.5
CC[C@]1(C)N[C@H]1N>>CCC(C)C(=N)N  64.8 ± 2.1  -25.1 ± 0.5
CC[C@]1(C)N[C@H]1N>>C=C(CC)C(N)N  65.0 ± 0.5  -7.7 ± 0.5
CC[C@]1(C)N[C@H]1N>>CCC(C)/N=C/N  66.8 ± 0.5  -19.1 ± 0.5
CC[C@]1(C)N[C@H]1N>>C/C=C(/C)C(N)N  79.7 ± 0.6  -8.0 ± 0.5
C=N/C=N/B(C)CCO>>CB(CCO)N1C=NC1  37.9 ± 0.7  3.0 ± 0.6
C=N/C=N/B(C)CCO>>C=N/C=N/B(C)OCC  73.7 ± 0.6  -26.3 ± 0.6
C[C@@]1(P)C[C@H](Cl)C1>>CC1(P)C=CC1.Cl  61.3 ± 0.5  23.5 ± 0.5
C[C@@]1(P)C[C@H](Cl)C1>>C[C@]1(P)C[C@H]1CCl  65.3 ± 0.5  2.8 ± 0.5
C[C@@]1(P)C[C@H](Cl)C1>>CC(=P)CC(C)Cl  72.8 ± 0.5  -6.9 ± 0.5
C[C@@]1(P)C[C@H](Cl)C1>>C.P=C1CC(Cl)C1  90.0 ± 2.1  20.0 ± 0.5